Easiest reactions found, calculated (gas phase, electronic energies; products apart; from a machine-learned potential)

reaction, barrier, reaction energy (kcal/mol)
CC(=N)C1=C(C)C(N)C1 >> C=C(C(C)=N)/C(C)=C/N  26.3 ± 0.6  -6.8 ± 0.6
CC(=N)C1=C(C)C(N)C1 >> C=C(C(C)=N)/C(C)=C\N  41.3 ± 0.6  -8.0 ± 0.6
CC(=N)C1=C(C)C(N)C1 >> C=C1/C(=C(/C)N)CC1N  48.6 ± 0.6  +3.0 ± 0.6
CC(=N)C1=C(C)C(N)C1 >> CC(=N)/C(C)=C(\C)C=N  87.8 ± 0.6  -8.3 ± 0.6
C#CC1=NON1 >> C#CC(=N)N=O  26.9 ± 2.1  -24.3 ± 0.4
C#CC1=NON1 >> C#CC#N.N=O  62.2 ± 2.0  -15.3 ± 2.0
ClC1CO[SiH2]C1 >> C=CCO[SiH2]Cl  49.4 ± 0.4  -13.7 ± 0.4
ClC1CO[SiH2]C1 >> C1=C[SiH2]OC1.Cl  54.7 ± 0.4  +16.5 ± 0.4
ClC1CO[SiH2]C1 >> C1=CO[SiH2]C1.Cl  58.3 ± 0.4  +15.4 ± 0.4
ClC1CO[SiH2]C1 >> ClC1CC[SiH2]O1  60.4 ± 0.5  -3.9 ± 0.4
ClC1CO[SiH2]C1 >> O=CC(Cl)C[SiH3]  82.5 ± 0.4  +37.1 ± 0.4
ClC1CO[SiH2]C1 >> C=C(Cl)C[SiH2]O  86.2 ± 0.4  +2.2 ± 0.4
CC(C)OC(=O)/C=N/S >> CC(C)OC(=O)/C=[NH+]/[S-]  49.3 ± 0.7  0.0 ± 0.6
CC(C)OC(=O)/C=N/S >> C=CC.O=C(O)/C=N/S  66.2 ± 0.6  +19.5 ± 0.6
CC(C)OC(=O)/C=N/S >> CC(C)OC(=O)CN=S  67.2 ± 0.7  +17.4 ± 2.1
CC(C)OC(=O)/C=N/S >> CC(C)OC(O)=C=NS  69.4 ± 0.6  +43.3 ± 0.6